Calculated reactions, lowest barriers found (electronic energies, gas phase; products apart; closed-shell steps only; from a machine-learned potential)

{"reactant": "CNO[C@@H](OC)[C@@H](C)N", "reactions_kcal_mol": [{"product": "C=N.CO[C@H](O)[C@@H](C)N", "barrier": 56.3, "reaction_energy": -21.9, "error": 0.6}, {"product": "C.CNOC(C=N)OC", "barrier": 90.1, "reaction_energy": 20.4, "error": 2.1, "type": "loss of methane"}]}